Loss of hydrogen bromide, calculated (gas phase, electronic energies; products apart; closed-shell steps only; ±0.6 kcal/mol)

reaction energy in kcal/mol
C#C[C@H]1CC[C@H](Br)C1>>Br.C#CC1CC=CC1  20.6
C=C[C@]1(C)[C@@H](C)C[C@@H]1Br>>Br.C=C[C@@]1(C)C=C[C@@H]1C  26.3
C=NC(C)(Br)NS>>Br.C=N/C(C)=N\S  12.9
FC(F)[C@H]1CC[C@H](Br)C1>>Br.FC(F)C1C=CCC1  20.9
CO[C@H]1CC[C@H](Br)C1>>Br.COC1CC=CC1  21.1
C#C[C@H]1CC[C@H](Br)C1>>Br.C#CC1C=CCC1  21.1